[R]CC=N with hydroxylamine (addition): calculated barriers against R (gas phase, no zero-point energy; relative to separate molecules; closed-shell steps only; lowest routes found; ±0.6 kcal/mol)

R = bromo: N=CCBr.NO → NOC(N)CBr

R,barrier / kcal/mol,reaction energy / kcal/mol
4-chlorophenyl,36,-20
cyano,40,-19
acetamido,44,-20
ethyl,35,-19
hydroxymethyl,44,-19
fluoromethyl,41,-19
H,40,-19
dihydroxyboryl,41,-18
tert-butyl,33,-18
bromo,39,-19
trimethylsilyl,31,-18
isopropenyl,37,-19
formyl,40,-20
2-hydroxyethyl,39,-15